Addition: 6 computed examples (gas phase, electronic energies; relative to separate molecules; from a machine-learned potential, ±3 kJ/mol)

(barrier, reaction energy; kJ/mol)
Cl.O=C(O)CC1C=CCC1 | O=C(O)C[C@H]1CCC[C@H]1Cl | 144 | -82
C#N.CC(=O)OC1C=CCC1 | C=NC1C=C(OC(C)=O)CC1 | 191 | -4
C#CCC1C=CCC1.CS | C=C(CC1C=CCC1)SC | 213 | -152
CC(C)=CF.O=c1cco[nH]1 | C=C(C)[C@H](F)[C@@]1(O)C=CON1 | 212 | 17
C1=C[C@H]([C@@H]2CO2)CC1.CNC | CN(C)[C@@H]1CCC[C@H]1[C@@H]1CO1 | 198 | -80
C=CN(C)C.[SiH3]C1C=CCC1 | C[C@H]([C@@H]1C=C([SiH3])CC1)N(C)C | 144 | -94